Easiest reactions found, calculated (electronic energies, gas phase; reactants and products apart; closed-shell steps only; machine-learned potential)

# CC1=NCC1O.O=C(F)N1OO1
* CC1=NC[C@@H]1O[C@](O)(F)N1OO1, barrier 30.9 ± 0.8 kcal/mol, ΔE = -16.9 ± 0.8 kcal/mol

# CC/C=C\C(F)CC
* C/C=C/C=C\CC.F, barrier 57.4 ± 0.6 kcal/mol, ΔE = 9.4 ± 0.6 kcal/mol
* CCC=C=CCC.F, barrier 71.2 ± 0.6 kcal/mol, ΔE = 23.7 ± 0.6 kcal/mol
* CC[C@@H](F)[C@@H]1C[C@@H]1C, barrier 74.7 ± 2.1 kcal/mol, ΔE = 4.9 ± 0.6 kcal/mol
* CCC[C@@H]1CC[C@H]1F, barrier 100.5 ± 0.6 kcal/mol, ΔE = 2.3 ± 0.6 kcal/mol

# C#CCC(C(=O)O)C(=O)O
* C#CCC=C(O)O.O=C=O, barrier 36.2 ± 0.4 kcal/mol, ΔE = 16.2 ± 0.4 kcal/mol
* C#CCC1C(=O)OC1(O)O, barrier 45.3 ± 0.4 kcal/mol, ΔE = 20.9 ± 0.4 kcal/mol
* C=C1CC(C(=O)O)C(=O)O1, barrier 63.8 ± 0.4 kcal/mol, ΔE = -23.3 ± 0.4 kcal/mol
* C#CCC(C(=O)O)=C(O)O, barrier 66.1 ± 0.4 kcal/mol, ΔE = 7.1 ± 0.4 kcal/mol
* C#CCCC(=O)O.O=C=O, barrier 76.5 ± 0.4 kcal/mol, ΔE = -8.8 ± 0.4 kcal/mol

# CC(C=N)P(C)NS
* C/C=C\N.C/P=[NH+]/[S-], barrier 32.1 ± 0.6 kcal/mol, ΔE = 31.0 ± 0.6 kcal/mol
* C/C=C\N.C/P=N/S, barrier 33.4 ± 0.6 kcal/mol, ΔE = 27.6 ± 0.6 kcal/mol
* C/C=C/N.C/P=N/S, barrier 33.6 ± 0.6 kcal/mol, ΔE = 27.9 ± 0.6 kcal/mol